Calculated reactions, lowest barriers found (electronic energies, gas phase; relative to separate molecules; closed-shell steps only; from a machine-learned potential)

Start: C[C@]12C[C@H](C1)[C@@H](F)C2=S

| product | reaction energy (kJ/mol) | barrier (kJ/mol) | kind |
|---|---|---|---|
| CC1=C[C@H]([C@@H](F)C=S)C1 | 75 ± 3 | 308 ± 3 |  |
| CC1=C[C@@H]([C@@H](F)C=S)C1 | 76 ± 3 | 309 ± 3 |  |
| C[C@]12C[C@H](C1)C(F)=C2S | 79 ± 3 | 337 ± 3 | [1,3] hydrogen shift |

Start: CC(C)(F)PF.OC(O)=CC=S

| product | reaction energy (kJ/mol) | barrier (kJ/mol) | kind |
|---|---|---|---|
| CC(C)(F)P(F)SCC=C(O)O | -83 ± 4 | 159 ± 4 | addition |
| CC(C)(F)P(F)C(C=S)C(O)O | -25 ± 4 | 219 ± 4 | addition |
| CC(C)(F)P(F)S/C=C/C(O)O | -72 ± 4 | 263 ± 4 | addition |

Start: C#CCc1ccon1

| product | reaction energy (kJ/mol) | barrier (kJ/mol) | kind |
|---|---|---|---|
| C#CC1N/C1=C\C=O | 84 ± 2 | 294 ± 2 |  |
| C#CCC1=C=CON1 | 244 ± 2 | 458 ± 2 |  |
| C1=CC2=NOCC2C=1 | 248 ± 9 | 582 ± 9 |  |